Computed reactions, easiest found (electronic energies, gas phase; products apart; from a machine-learned potential, ±0.7 kcal/mol)

Start: C=C(OC)C(N)(CC)NC
1. C=C(OC)C(=N)CC.CN; reaction energy 11.3 kcal/mol, barrier 54.3 kcal/mol  (loss of methylamine)
2. C=C(OC)/C(CC)=N/C.N; reaction energy 12.2 kcal/mol, barrier 58.6 kcal/mol  (loss of ammonia)
3. C=C(OC)/C(CC)=N\C.N; reaction energy 10.7 kcal/mol, barrier 60.4 kcal/mol  (loss of ammonia)
4. C=COC.CCC(=N)NC; reaction energy 8.5 kcal/mol, barrier 68.7 kcal/mol
5. C=C(OC)C([NH3+])([CH-]C)NC; reaction energy 69.4 kcal/mol, barrier 70.8 kcal/mol  ([1,3] hydrogen shift)